Loss of methanethiol: 6 computed examples (gas phase, no zero-point energy; products apart; closed-shell steps only)

(barrier, reaction energy; eV)
CSC(O)(S)CCN → CS.NC/C=C(/O)S: 3.00 ± 0.09, 1.08 ± 0.02
CSS/C(=C(/C)O)C(C)(C)C → C=C(O)C(=S)C(C)(C)C.CS: 2.39 ± 0.04, 1.28 ± 0.03
CSC(O)(S)CCN → CS.NCCC(=O)S: 1.96 ± 0.02, 0.24 ± 0.03
CSC(O)(S)CCN → CS.NCCC(O)=S: 1.62 ± 0.02, 0.39 ± 0.03
CSS/C(=C(/C)O)C(C)(C)C → CC(=O)C(=S)C(C)(C)C.CS: 1.46 ± 0.03, 0.75 ± 0.03
C=C(CBr)C(C)(C)SC → C=C(C)C(=C)CBr.CS: 2.70 ± 0.09, 0.86 ± 0.03